Calculated reaction energies (gas phase, no zero-point energy; products apart; ±0.8 kcal/mol)

reactant: O[C:4]1=[N:3][C@@H](Br)O[C@@]1(F)[C:2]#C[OH:1]
product: O[C@@:4]12[C@@](F)(O[C@H](Br)[NH:3]1)[C:2]2=C=[O:1]
bonds: broken O1–H5; formed C2–C4, N3–H5
reaction energy: 5.9 kcal/mol

reactant: OC1=N[C@@H](Br)O[C@:2]1(C#C[OH:1])[F:3]
product: OC1=NC(Br)O[C:2]1=C=C=[O:1].[FH:3]
bonds: broken O1–H4, C2–F3; formed F3–H4
reaction energy: -15.2 kcal/mol

reactant: O[C:1]#C[C@:2]1(F)O[C@H](Br)N=[C:3]1[OH:4]
product: O[CH:1]=C=[C:2](F)OC(Br)N=[C:3]=[O:4]
bonds: broken C2–C3, O4–H5; formed C1–H5
reaction energy: -3.5 kcal/mol

reactant: OC#[C:1][C@]1(F)O[C@H:2]([Br:3])N=[C:4]1O
product: O[C][C@@:1]1([Br:3])[C@]2(F)O[CH:2]=N[C@@:4]21O
bonds: broken C2–Br3; formed C1–Br3, C1–C4
reaction energy: 38.5 kcal/mol

reactant: OC1=N[C@@H](Br)[O:3][C@@:2]1(F)C#C[OH:1]
product: O/C(=N/C(Br)[OH:3])[C:2](F)=C=C=[O:1]
bonds: broken O1–H4, C2–O3; formed O3–H4
reaction energy: -6.5 kcal/mol

reactant: OC1=N[C@@H](Br)O[C@@]1(F)[C:2]#C[OH:1]
product: OC1=N[C@@H](Br)O[C@@]1(F)[CH:2]=C=[O:1]
bonds: broken O1–H3; formed C2–H3
reaction energy: -34.2 kcal/mol